Calculated start, saddle point and product (electronic energies, gas phase; ±0.7 kcal/mol)

CC=C=CC#CN(C)OC → C=O.CC=C=CC=C=NC (loss of formaldehyde)

21
reactant, positions in Å
C 1.2 2.4 3.3
C 0.3 1.2 3.2
C 0.5 0.2 2.4
C 0.8 -0.9 1.7
C 0.4 -1.0 0.3
C 0.1 -1.1 -0.9
N -0.2 -1.1 -2.2
C -0.3 -2.5 -2.8
O -1.5 -0.6 -2.4
C -1.4 0.8 -2.5
H 0.7 3.3 3.0
H 2.1 2.2 2.7
H 1.5 2.5 4.4
H -0.7 1.2 3.7
H 1.3 -1.7 2.1
H -1.0 -3.1 -2.3
H 0.7 -2.9 -2.6
H -0.4 -2.4 -3.9
H -1.0 1.3 -1.6
H -0.8 1.1 -3.3
H -2.4 1.2 -2.7

21
transition state, 25.4 kcal/mol above the reactant
C 0.8 3.0 2.5
C 0.0 1.7 2.6
C 0.4 0.6 2.0
C 0.8 -0.6 1.5
C 0.5 -1.0 0.2
C 0.5 -1.7 -0.9
N 0.4 -1.8 -2.1
C -0.5 -2.9 -2.6
O -0.8 -0.4 -2.6
C -1.0 0.5 -1.6
H 0.3 3.7 2.0
H 1.8 2.8 1.9
H 1.1 3.3 3.5
H -0.9 1.7 3.1
H 1.4 -1.3 2.1
H -1.4 -3.0 -2.0
H 0.1 -3.8 -2.6
H -0.8 -2.7 -3.6
H -0.5 0.1 -0.6
H -0.6 1.5 -1.8
H -2.1 0.5 -1.2

21
product, -39.4 kcal/mol relative to the reactant
C 1.2 2.4 3.6
C 0.2 1.4 3.1
C 0.4 0.5 2.2
C 0.6 -0.3 1.2
C 0.3 -0.0 -0.2
C 0.5 -0.9 -1.2
N 0.8 -1.7 -2.1
C -0.1 -2.7 -2.6
O -2.2 -0.5 -3.6
C -2.0 0.4 -2.9
H 0.8 3.4 3.5
H 2.1 2.3 3.0
H 1.4 2.2 4.6
H -0.8 1.3 3.7
H 1.0 -1.3 1.4
H -1.0 -2.8 -2.0
H 0.5 -3.6 -2.6
H -0.3 -2.4 -3.6
H -0.1 0.9 -0.5
H -1.1 1.1 -3.0
H -2.6 0.6 -2.0

Changing bonds at start, saddle and product (Å; atoms numbered as listed): N7–O9 1.44, 1.90, 3.57; C10–H19 1.09, 1.19, 3.05; C5–H19 3.24, 1.65, 1.08